Computed reactions and their energies (gas phase, no zero-point energy; relative to the pair in contact; products in contact; closed-shell steps only; ±2 kJ/mol)

reactant: O=[N+:2](O)[c:1]1ccco1.[OH2:3]
product: O=[N:2]O.c1co[c:1]([OH2+:3])c1
bonds: broken C1–N2; formed C1–O3
reaction energy: +101 kJ/mol

reactant: O=[N+:3](O)[c:2]1occ[cH:1]1.[OH2:4]
product: C1=C[CH2:1][C:2](=[OH+:4])O1.O=[N:3]O
bonds: broken C2–N3, O4–H5; formed C1–H5, C2–O4
reaction energy: -9 kJ/mol

* * *

reactant: C/[CH:1]=C/[CH2:2][Cl:3].C=C[O-:4]
product: C=C[O:4][CH:1](C)C=[CH2:2].[Cl-:3]
bonds: broken C2–Cl3; formed C1–O4
reaction energy: -106 kJ/mol

reactant: C/[CH:1]=C/[CH2:2][Cl:3].[O-]C=[CH2:4]
product: C[CH:1](C=[CH2:2])[CH2:4]C=O.[Cl-:3]
bonds: broken C2–Cl3; formed C1–C4
reaction energy: -178 kJ/mol

* * *

reactant: C=C[O-:2].FC(F)/C=C/[CH3:1]
product: C=C[OH:2].FC(F)/C=C/[CH2-:1]
bonds: broken C1–H3; formed H3–O2
reaction energy: +31 kJ/mol

reactant: C/C=C/[CH:1](F)F.[O-]C=[CH2:2]
product: C/C=C/[C-:1](F)F.O=C[CH3:2]
bonds: broken C1–H3; formed H3–C2
reaction energy: +88 kJ/mol

reactant: C/[CH:2]=[CH:1]/C(F)F.C=[CH:3][O-:4]
product: C=[CH:3][C@@H:1](C(F)F)[C@H:2](C)[O-:4]
bonds: broken C3–O4; formed C1–C3, C2–O4
reaction energy: -22 kJ/mol

* * *

reactant: C=C(C)[CH2:1]C(C)=O.C=C[O-:2]
product: C=C(C)/[CH:1]=C(/C)[O-].C=C[OH:2]
bonds: broken C1–H3; formed H3–O2
reaction energy: +2 kJ/mol

reactant: C=C(C)CC(=O)[CH3:1].C=C[O-:2]
product: C=C(C)CC([O-])=[CH2:1].C=C[OH:2]
bonds: broken C1–H3; formed H3–O2
reaction energy: +26 kJ/mol

* * *

reactant: C=C(C)[CH2:1]C(=O)O.CC(=O)[O-:2]
product: C=C(C)/[CH:1]=C(\[O-])O.CC(=O)[OH:2]
bonds: broken C1–H3; formed H3–O2
reaction energy: +11 kJ/mol

reactant: C=[C:1](C)[CH2:2]C(=O)O.CC(=O)[O-:3]
product: C=[C:1](C)[O:3]C(C)=O.[O-]C(O)=[CH2:2]
bonds: broken C1–C2; formed C1–O3
reaction energy: +138 kJ/mol

* * *

reactant: C=C(C)[B:1](O)O.CC(=O)[O-:2]
product: C=C(C)[B-:1](O)(O)[O:2]C(C)=O
bonds: formed B1–O2
reaction energy: -3 kJ/mol

reactant: C=C(C)B(O)[OH:1].O=[C:3]([O-])[CH3:2]
product: C=C(C)B(O)[O:1][C:3](=O)[O-].[CH4:2]
bonds: broken O1–H4, C2–C3; formed O1–C3, H4–C2
reaction energy: +52 kJ/mol

* * *

reactant: C/C=C/[CH2:1][F:2].C[C:3]#[O+]
product: C/C=C/[CH2+:1].C[C:3](=O)[F:2]
bonds: broken C1–F2; formed F2–C3
reaction energy: -26 kJ/mol

reactant: C/[CH:2]=[CH:1]/CF.C[C:3]#[O+:4]
product: C[C@@H:2]1[C@@H:1](CF)[C:3](C)=[O+:4]1
bonds: formed C1–C3, C2–O4
reaction energy: -40 kJ/mol

reactant: C([CH3:3])#[O+:4].C/[CH:2]=[CH:1]/CF
product: C[CH:2]([CH2:1]CF)[O+:4]=C=[CH2:3]
bonds: broken C3–H5; formed C1–H5, C2–O4
reaction energy: +76 kJ/mol

* * *

reactant: C/[CH:2]=[CH:1]\C[C:3]#[CH:4].C[C:5]#[O+:6]
product: C[C@H:2]1[C@H:1]2C[C:3]2=[CH:4][C:5](C)=[O+:6]1
bonds: formed C1–C3, C2–O6, C4–C5
reaction energy: -116 kJ/mol

reactant: C#C[CH2:2]/C=[CH:1]\C.C[C:3]#[O+:4]
product: C#C/[CH:2]=C/[CH:1](C)[C:3](C)=[OH+:4]
bonds: broken C2–H5; formed C1–C3, H5–O4
reaction energy: -71 kJ/mol

reactant: C#CC/[CH:1]=[CH:2]\C.[O+]#C[CH3:3]
product: C#CC[CH:1]([CH2:2]C)[CH2:3]C#[O+]
bonds: broken C3–H4; formed C1–C3, C2–H4
reaction energy: -72 kJ/mol

reactant: C#CC/C=C\[CH3:1].C[C:2]#[O+:3]
product: C#CC/C=C\[CH2:1][C:2](C)=[OH+:3]
bonds: broken C1–H4; formed C1–C2, H4–O3
reaction energy: -83 kJ/mol